Computed barriers for different R in [R]C=CC#N with hydrogen chloride (addition) (gas phase, no zero-point energy; relative to separate molecules; lowest routes found; from a machine-learned potential)

R = fluoromethyl: Cl.N#C/C=C\CF → N=C=CC(Cl)CF

barrier, kcal/mol
COC(=O)/C=C\C#N.Cl → COC(=O)C(Cl)C=C=N: 45.2 ± 0.7
C=CC#N.Cl → N=C=CCCl: 42.6 ± 0.4
Cl.N#C/C=C\Cc1ccccc1 → N=C=CC(Cl)Cc1ccccc1: 44.5 ± 0.8
Cl.N#C/C=C\C(F)F → N=C=CC(Cl)C(F)F: 44.8 ± 0.6
CC(=O)C/C=C\C#N.Cl → CC(=O)CC(Cl)C=C=N: 42.0 ± 0.7
Cl.N#C/C=C\[N+](=O)[O-] → N=C=CC(Cl)[N+](=O)[O-]: 46.7 ± 0.6
C#CC/C=C\C#N.Cl → C#CCC(Cl)C=C=N: 43.1 ± 0.6
Cl.N#C/C=C\CF → N=C=CC(Cl)CF: 42.5 ± 0.5
CC(=O)O/C=C\C#N.Cl → CC(=O)OC(Cl)C=C=N: 39.1 ± 0.6
C#C/C=C\C#N.Cl → C#CC(Cl)C=C=N: 47.2 ± 0.6
CC#C/C=C\C#N.Cl → CC#CC(Cl)C=C=N: 46.3 ± 0.6
Cl.N#C/C=C\[SiH3] → N=C=CC([SiH3])Cl: 39.9 ± 0.5